Hydrogen transfer between molecules: 6 computed examples (electronic energies, gas phase; relative to separate molecules; products in contact; closed-shell steps only; machine-learned potential)

reaction energy in kcal/mol
CC1=C(N)CS1.N=C(Br)C=S>>CC1=[S+]CC1=N.N/C(Br)=C/[S-]  8.6 ± 2.1
C=C1CN=C1P.Cn1[nH]cn[nH]o1>>CC1=C(P)[N-]C1.CN1N=CN=[NH+]O1  32.9 ± 2.2
CP(C)C1=CC(=O)NC1=O.CS>>C=[SH+].CP(C)c1cc(O)[nH]c1[O-]  55.7 ± 2.2
ClC1=CPCO1.S=C=CN(S)S>>ClC1=[O+]CP=C1.[S-]/C=C\N(S)S  -1.3 ± 2.2
Br.N=C=NCB(O)O>>[Br-].[NH2+]=C=NCB(O)O  1.5 ± 0.6
COC(=O)C1=CC(=O)NC1=O.CS>>COC(=O)C1=CC(=O)[NH+]=C1O.C[S-]  41.1 ± 2.2